Calculated reactions, lowest barriers found (gas phase, no zero-point energy; products apart)

product, reaction energy, barrier (kcal/mol)

From C=C/C=C(\C)SCF
C=C(/C=C\C)SCF	2.6 ± 0.6	37.8 ± 0.6
CC1(SCF)C=CC1	11.4 ± 0.6	45.5 ± 0.6
C=C/C=C\C.FC=S	19.8 ± 0.6	71.2 ± 2.1
C/C=C/[C-](C)/[S+]=C/F	38.0 ± 0.6	87.2 ± 0.6
C=C=CC=C.FCS	37.4 ± 0.6	90.2 ± 0.6